Easiest reactions found, calculated (electronic energies, gas phase; reactants and products apart; closed-shell steps only)

reactant: C=C(CF)ON.OC#CCCS
product: NOC(CF)CC(O)=C=CCS
barrier: 30.0 ± 0.8 kcal/mol
reaction energy: -33.8 ± 0.8 kcal/mol

reactant: C=C1NC1C#N.C=C1NCP1
product: C[C@]1(CC2=N[C@@H]2C#N)NCP1
barrier: 11.2 ± 0.8 kcal/mol
reaction energy: -33.2 ± 0.8 kcal/mol

reactant: C=C1NC1C#N.C=C1NCP1
product: C[C@]1(CC2=NCP2)N[C@H]1C#N
barrier: 24.7 ± 0.8 kcal/mol
reaction energy: -44.7 ± 0.8 kcal/mol

reactant: C=C1NC1C#N.C=C1NCP1
product: C=C1C=N1.C=C1NCP1.[C-]#[NH+]
barrier: 45.8 ± 0.8 kcal/mol
reaction energy: +48.8 ± 0.8 kcal/mol

reactant: C=C1NC1C#N.C=C1NCP1
product: C=C1[C@H](C#N)N1C[C@H]1NCP1
barrier: 65.3 ± 0.8 kcal/mol
reaction energy: -15.6 ± 0.8 kcal/mol

reactant: CO[C@H]1[C@H](C)C1(C)C
product: CCC(OC)=C(C)C
barrier: 71.2 ± 0.3 kcal/mol
reaction energy: -8.3 ± 0.3 kcal/mol

reactant: CO[C@H]1[C@H](C)C1(C)C
product: C=C(C)C(CC)OC
barrier: 72.8 ± 0.3 kcal/mol
reaction energy: -8.3 ± 0.3 kcal/mol

reactant: CO[C@H]1[C@H](C)C1(C)C
product: CC1=CC1(C)C.CO
barrier: 83.7 ± 0.3 kcal/mol
reaction energy: +38.0 ± 0.3 kcal/mol

reactant: CCC1(CCl)OC=C1C
product: CC/C(CCl)=C(\C)C=O
barrier: 28.6 ± 0.7 kcal/mol
reaction energy: -19.8 ± 0.6 kcal/mol

reactant: CCC1(CCl)OC=C1C
product: CC/C(CCl)=C(/C)C=O
barrier: 33.4 ± 0.6 kcal/mol
reaction energy: -19.8 ± 0.6 kcal/mol

reactant: CCC1(CCl)OC=C1C
product: C=C.CC1=C(CCl)OC1
barrier: 65.8 ± 0.6 kcal/mol
reaction energy: +31.6 ± 0.6 kcal/mol

reactant: CC1(C)CCCN1CCl
product: C=C(C)CCCNCCl
barrier: 73.4 ± 0.6 kcal/mol
reaction energy: +14.8 ± 0.6 kcal/mol

reactant: CC1(C)CCCN1CCl
product: CC1(C)CCC=N1.CCl
barrier: 84.2 ± 2.1 kcal/mol
reaction energy: +12.9 ± 0.6 kcal/mol

reactant: CC1(C)CCCN1CCl
product: CCCC(C)(C)/N=C\Cl
barrier: 92.5 ± 2.1 kcal/mol
reaction energy: +9.4 ± 0.6 kcal/mol

reactant: CC1(C)CCCN1CCl
product: C.C=C1CCCN1CCl
barrier: 102.5 ± 0.7 kcal/mol
reaction energy: +16.4 ± 0.6 kcal/mol

reactant: CC1(C)CCCN1CCl
product: CC1CCCN(CCl)C1
barrier: 107.8 ± 0.6 kcal/mol
reaction energy: -3.8 ± 0.6 kcal/mol

reactant: C=C1COC(C)N1
product: C=CNC(=C)CO
barrier: 65.1 ± 0.5 kcal/mol
reaction energy: +9.6 ± 0.5 kcal/mol

reactant: C=C1COC(C)N1
product: C=C(CO)/N=C/C
barrier: 66.6 ± 0.5 kcal/mol
reaction energy: +7.4 ± 0.5 kcal/mol

reactant: C=C1COC(C)N1
product: C=COCC(C)=N
barrier: 67.0 ± 0.5 kcal/mol
reaction energy: +11.2 ± 0.5 kcal/mol

reactant: C=C1COC(C)N1
product: C=C(CO)/N=C\C
barrier: 68.8 ± 0.5 kcal/mol
reaction energy: +9.7 ± 0.5 kcal/mol

reactant: C=C1COC(C)N1
product: C[C@H]1OC[C@@H]2CN21
barrier: 71.5 ± 0.5 kcal/mol
reaction energy: +15.6 ± 0.5 kcal/mol

reactant: C=C1COC(C)N1
product: C=COCC(=C)N
barrier: 72.6 ± 0.5 kcal/mol
reaction energy: +12.7 ± 0.5 kcal/mol

reactant: C=C1COC(C)N1
product: C.C=C1COC=N1
barrier: 88.7 ± 2.1 kcal/mol
reaction energy: +7.0 ± 0.5 kcal/mol